Calculated reactions (gas phase, electronic energies; relative to the pair in contact)

reaction, barrier (kcal/mol)
C#CC(C)=N.C[O-]>>[CH-]=C(OC)C(C)=N  4 ± 1
C#CC(C)=N.C[O-]>>C#CC(=C)[NH-].CO  6 ± 1
C#CC(C)=N.C[O-]>>COC=C=C(C)[NH-]  8 ± 1
N=CCF.O=N[O-]>>N=CCON=O.[F-]  27 ± 1
N=CCF.O=N[O-]>>N=N[O-].O=CCF  48 ± 1
N=CCF.O=N[O-]>>N=C[O-].O=NCF  73 ± 2
CC(=N)S(C)=O.[Cl-]>>CC#N.CS[O-].Cl  31 ± 1
CC(=N)S(C)=O.[Cl-]>>CC(=N)S[O-].CCl  33 ± 1
CC(=N)S(C)=O.[Cl-]>>CC(=N)Cl.CS[O-]  40 ± 1
CC(=N)S(C)=O.[Cl-]>>C=C(N)S(C)=O.[Cl-]  45 ± 1